Isomers by computed energy, kcal/mol (gas phase, no zero-point energy; best shapes found; ±0.6 kcal/mol)

C=C(S)C(C)=O  0.0
CC1=C(S)CO1  27.0
C[C@]12OC[C@H]1S2  27.6
C=C=C(S)CO  31.8

C=C(O)C(=O)S  0.0
C=C(O)C(O)=S  1.2
CC1(O)SC1=O  10.2
O=C1CC1(O)S  39.2
C=C([O-])C(O)=[SH+]  44.7

CC(=O)OC(C)CCN  0.0
C[C@@H](O)O[C@@H](C)CC=N  22.3
C[C@H]1ONCC[C@H](C)O1  48.4
C/C=C/CNOC(C)O  58.2
C=CCCNOC(C)O  60.7
C=C[C@H](C)O[C@@H](C)ON  66.7
C=COC(C)CCNO  67.6

COC1=NNC(O)(F)C1  0.0
CO/C(CC(=O)F)=N/N  0.5
CO[C@]1(N=N)C[C@]1(O)F  48.5

C[C@H]1CS[C@@H](Br)[Si@@]1(O)Cl  0.0
C[C@]1(Cl)CS[C@@H](Br)[Si@H]1O  38.1
CC(Cl)C[S+]1C(Br)[SiH]1[O-]  75.6
CC(Cl)(CSCBr)[SiH]=O  89.0

CC(=C=O)B1CN=CN1  0.0
CC(=C=O)B1CNC=N1  8.3
C/N=C\N=[B-]=C(C)C#[O+]  31.4
C=C1B2CNCN2C1=O  33.7